Isomers by computed energy, kcal/mol (gas phase, electronic energies; best shapes found; machine-learned potential)

C=C1CN([SiH2]C)C=C1N < C[SiH2]CC1=C(N)C=NC1 < C[SiH2]/N=C/C(N)=C1CC1 < C[SiH2][N+]1=CC([NH-])=C(C)C1 < C=C1CN([SiH-]C)CC1=[NH2+]
0.0, 1.9 ± 0.6, 23.3 ± 0.6, 27.7 ± 2.1, 45.4 ± 2.1

CC[C@H](Cl)[C@](C)(N)CC < CC[C@@](C)(N)C[C@@H](C)Cl < CC[C-](Cl)C(C)([NH3+])CC
0.0, 0.8 ± 0.6, 64.5 ± 0.6

CC1=CN(N)C(=O)C1 < Cc1cc(O)n(N)c1 < CC(=C/C=O)/C=N/N < CC1C=[N+]([NH-])C(=O)C1 < CC1C=C([O-])[N+](N)=C1 < C=C1[CH-][N+](N)=C(O)C1 < CC1=[C-]N([NH3+])C(=O)C1 < C/C(=C/N=N)C[C]O
0.0, 9.7 ± 0.6, 21.6 ± 0.6, 23.1 ± 0.6, 27.9 ± 0.6, 58.4 ± 0.6, 71.5 ± 0.6, 80.4 ± 0.6

C[C@H](F)[C@@H](N)CC(=O)S < C[C@H](N)[C@@H](F)CC(=O)S < C[C@H](N)[C@@H](F)CC(O)=S < N[C@H]1C[C@@](O)(S)C[C@@H]1F
0.0, 2.4 ± 0.6, 3.5 ± 0.6, 5.0 ± 0.6